Isomers by computed energy, eV (gas phase, no zero-point energy; best shapes found; ±0.02 eV)

isomer,energy
CC1(S)CCOCC1,0.00
CC1(CCO)CCS1,0.41
C/C(=C\CO)CCS,0.61
C/C(=C/CO)CCS,0.61
C=C(CCO)CCS,0.63